[R]C1C=CCC1 with methyl vinyl ether (addition): computed barriers for 9 substituents R (gas phase, no zero-point energy; relative to separate molecules; lowest routes found; machine-learned potential)

R = cyclopropyl: C1=CC(C2CC2)CC1.C=COC → COCCC1C=C(C2CC2)CC1

R,barrier / kcal/mol,reaction energy / kcal/mol
chloromethyl,39.7 ± 0.8,-20.8 ± 0.8
cyclopropyl,39.9 ± 0.5,-22.3 ± 0.5
mercapto,40.6 ± 0.8,-22.4 ± 0.7
2-furyl,40.8 ± 0.6,-24.4 ± 0.6
chloro,41.6 ± 0.8,-19.9 ± 0.7
acetoxy,42.6 ± 0.6,-18.5 ± 0.5
fluoro,43.1 ± 0.7,-19.1 ± 0.7
H,45.4 ± 0.4,-20.7 ± 0.4
trifluoromethyl,46.4 ± 0.9,-19.4 ± 0.9